Isomers, calculated energies in kcal/mol (gas phase, electronic energies; best shapes found; ±0.7 kcal/mol)

isomer,energy
C[C@H](ON)[C@H](C=O)CO,0.0
CC(C=O)(CCO)ON,0.5
C[C@]1(ON)[C@@H](CO)[C@H]1O,17.2

isomer,energy
N=C[C@H]1CC[Si@](N)(C=O)[C@H]1O,0.0
N/C=C1/CC[Si@](N)(C=O)[C@H]1O,1.8
N=[Si](C=O)CC/C(=C/N)CO,42.8